Addition, calculated (electronic energies, gas phase; relative to separate molecules; closed-shell steps only)

barrier, reaction energy in kJ/mol
C#N.CS(=O)(=O)CCl | CS(=O)(=O)C(Cl)C=N | 370 ± 2 | -31 ± 2
C=P.SCCl | CPSCCl | 124 ± 2 | -169 ± 1
C=COC.OCCCl | COC(C)OCCCl | 180 ± 2 | -78 ± 2
C=CC(=C)C.COC(=O)CCl | C=CC(C)CO/C(=C/Cl)OC | 222 ± 3 | +73 ± 3
C=C(O)C#CN.CC=C=CC | C=C(C#CN)O/C(=C/C)CC | 212 ± 3 | -113 ± 3
C#CCCl.C=C/C=C/OC | CO/C=C/C(C)C=C=CCl | 162 ± 3 | -99 ± 3
C#CCCCl.c1cc[nH]c1 | C=C(CCCl)n1cccc1 | 345 ± 3 | -147 ± 3
C=[N+]=[N-].FC(F)(F)CCl | N=NCC(Cl)C(F)(F)F | 234 ± 3 | -71 ± 3
C=C(C)CCl.P | CC(CP)CCl | 204 ± 2 | -99 ± 2
ClCc1ccncc1.[SiH4] | [SiH3]C1C=C(CCl)CC=N1 | 184 ± 3 | +3 ± 3
C#N.CS(=O)(=O)CCl | CS(=O)(=CCl)OC=N | 230 ± 2 | +172 ± 2
C#N.ClCc1ccncc1 | N=CC1C=NC=C/C1=C\Cl | 200 ± 3 | +83 ± 3
CCl.O=[O+][O-] | OOOCCl | 119 ± 8 | -184 ± 1
O=[N+]([O-])CCl.[SiH4] | [O-][NH+](CCl)O[SiH3] | 201 ± 2 | -83 ± 2
C=COC.NCCCl | CO[C@H](C)[C@H](N)CCl | 374 ± 2 | -103 ± 2
C=CO.CC#CCCl | C/C=C(\CCl)CC=O | 116 ± 2 | -187 ± 2
Fc1ccc(CCl)cc1.c1cc[nH]c1 | Fc1ccc(CCl)cc1C1C=CCN1 | 259 ± 4 | +15 ± 4
C=CC=C.CC(=O)OCCl | C/C=C\CC(Cl)OC(C)=O | 222 ± 9 | -107 ± 3
C=CC(=C)C.ClCc1ccncc1 | C/C=C(/C)Cc1cc(CCl)ccn1 | 178 ± 9 | -104 ± 4
C=CO.ClCc1ccncc1 | O=CCC1CC(CCl)=CC=N1 | 175 ± 3 | -10 ± 3
N/C(=C\O)CO.N=CC(O)=C=O | N=C/C(O)=C(\[O-])C(O)C(=[NH2+])CO | -5 ± 4 | -84 ± 4
F.N#CCCl | N=C(F)CCl | 197 ± 1 | -27 ± 2
C=CCCCl.O=CO | OCOC/C=C\CCl | 241 ± 2 | +49 ± 2
C=C/C=C/OC.OCCl | CO/C=C/[C@H](C)[C@H](O)Cl | 222 ± 9 | -103 ± 3
C=CN(C)C.OCCCCl | C[C@H]([C@H](O)CCCl)N(C)C | 310 ± 3 | -104 ± 3